Computed reactions and their energies (gas phase, electronic energies; reactants and products apart; machine-learned potential, ±0.6 kcal/mol)

Br[BH-]1CC[O+]=[CH:1]1.C[C@@H:2]1N[C@H:3]1C=[S:4]>>C/[CH:2]=[NH+]\[CH:3]=C\[S:4][CH:1]1OCC[BH-]1Br
broken C2–C3; formed C1–S4
energy change -12.4 kcal/mol

C(=[NH:1])[OH:2].c1c[nH]cn1>>C([NH2:1])=[O:2].c1c[nH]cn1
broken O2–H3; formed N1–H3
energy change -10.8 kcal/mol

O[CH:1]=[NH:2].c1n[cH:3]c[nH:4]1>>O[C@@H:1]([NH2:2])[C@H:3]1C=[N:4]C=N1
broken N4–H5; formed C1–C3, N2–H5
energy change 3.7 kcal/mol

C(=[NH:1])[OH:2].c1n[cH:4][cH:3][nH]1>>C1=N[CH2:4][CH:3]([NH:1]C=[O:2])N1
broken O2–H5; formed N1–C3, H5–C4
energy change -10.7 kcal/mol

O[CH:1]=[NH:2].c1n[cH:4][nH][cH:3]1>>O[C@H:1]1[NH:2][C@@H:3]2C=N[C@H:4]1N2
formed C1–C4, N2–C3
energy change 14.6 kcal/mol

OC=[NH:1].c1n[cH:3][nH][cH:2]1>>O/C=[N:1]/[CH:3]1N=C[CH2:2]N1
broken N1–H4; formed N1–C3, H4–C2
energy change 7.3 kcal/mol